Computed barriers and reaction energies (electronic energies, gas phase; from a machine-learned potential)

c1c(C2CCC2)n[o:2][c:1]1[SH:3]>>C(/C(=N\[OH:2])C1CCC1)=[C:1]=[S:3]
broken C1–O2, S3–H4; formed O2–H4
Ea = 217 ± 3 kJ/mol, ΔE 109 ± 3 kJ/mol

Sc1cc([CH:1]2C[CH2:2][CH2:3]2)no1>>Sc1cc([C:1](C[CH3:2])=[CH2:3])no1
broken C1–H4, C2–C3; formed C2–H4
Ea = 339 ± 9 kJ/mol, ΔE -30 ± 3 kJ/mol